Calculated start, saddle point and product (gas phase, electronic energies; ±0.5 kcal/mol)

O=C=C=C1CC2CCN12 → O=CC#CCC1CC=N1

16
reactant, positions in Å
O 1.2 -1.5 3.7
C 0.5 -1.2 2.8
C -0.3 -1.1 1.8
C -0.6 -0.2 0.9
C -1.7 -0.2 -0.3
C -0.7 0.8 -0.9
C 0.5 0.3 -1.6
C 1.3 0.6 -0.3
N 0.1 0.9 0.4
H -1.8 -1.2 -0.8
H -2.6 0.2 0.0
H -1.1 1.7 -1.3
H 0.8 0.8 -2.5
H 0.5 -0.8 -1.9
H 1.9 -0.2 0.1
H 2.0 1.5 -0.4

16
transition state, 57.8 kcal/mol above the reactant
O 2.0 -1.7 2.3
C 1.1 -1.2 1.8
C -0.3 -1.2 1.6
C -1.0 -0.4 0.9
C -1.9 -0.1 -0.2
C -0.8 0.8 -0.9
C 0.6 0.1 -1.3
C 1.1 0.8 -0.0
N -0.1 1.3 0.4
H -2.2 -1.0 -0.7
H -2.7 0.6 0.1
H -1.1 1.5 -1.6
H 1.0 0.5 -2.2
H 0.6 -1.0 -1.3
H 1.4 -0.1 0.9
H 2.0 1.3 0.1

16
product, -3.0 kcal/mol relative to the reactant
O 0.8 -3.0 3.0
C 1.0 -2.0 2.4
C 0.1 -1.3 1.5
C -0.6 -0.7 0.8
C -1.5 -0.0 -0.1
C -0.8 1.0 -1.0
C 0.5 0.6 -1.7
C 1.0 1.7 -0.8
N -0.1 2.0 -0.2
H -2.1 -0.8 -0.7
H -2.3 0.5 0.5
H -1.6 1.4 -1.7
H 0.6 0.7 -2.8
H 0.9 -0.4 -1.4
H 2.0 -1.5 2.6
H 2.0 2.1 -0.7

Changing bonds at start, saddle and product (Å; atoms numbered as listed): C4–N9 1.41, 1.98, 3.00; C8–H15 1.09, 1.35, 4.72; C2–H15 3.16, 1.38, 1.10


O=CCCOc1ccccc1 → C=CC=O.O=C1C=CC=CC1

21
reactant, positions in Å
C 1.4 0.6 1.3
C 2.2 -0.5 0.7
C 1.9 -1.8 1.6
O 1.8 -2.9 1.1
O 0.0 0.4 1.3
C -0.7 0.4 0.2
C -2.0 -0.1 0.3
C -2.8 -0.1 -0.9
C -2.3 0.4 -2.1
C -1.0 0.8 -2.2
C -0.2 0.8 -1.0
H 1.6 1.6 0.7
H 1.7 0.8 2.3
H 2.0 -0.7 -0.3
H 3.3 -0.3 0.8
H 1.9 -1.6 2.7
H -2.4 -0.4 1.2
H -3.8 -0.4 -0.8
H -3.0 0.4 -3.0
H -0.6 1.2 -3.1
H 0.8 1.2 -1.1

21
transition state, 54.1 kcal/mol above the reactant
C 1.7 0.1 1.5
C 1.3 -1.1 0.8
C 0.8 -2.2 1.7
O 0.7 -3.4 1.3
O 0.3 1.5 1.3
C -0.3 1.2 0.2
C -1.1 0.0 0.1
C -1.8 -0.3 -1.1
C -1.6 0.4 -2.2
C -0.7 1.5 -2.2
C -0.1 1.9 -1.0
H 2.5 0.7 1.0
H 1.6 0.1 2.6
H 0.0 -0.7 0.3
H 1.8 -1.4 -0.1
H 0.5 -2.0 2.7
H -1.5 -0.3 1.1
H -2.4 -1.2 -1.1
H -2.0 0.1 -3.1
H -0.5 2.1 -3.1
H 0.6 2.8 -1.0

21
product, 24.9 kcal/mol relative to the reactant
C 3.4 0.5 1.4
C 2.9 -0.6 0.8
C 1.7 -1.2 1.4
O 1.1 -2.2 1.0
O -0.3 1.0 1.3
C -0.9 0.7 0.3
C -1.7 -0.6 0.2
C -2.5 -0.8 -1.0
C -2.4 0.0 -2.1
C -1.5 1.2 -2.0
C -0.8 1.5 -0.9
H 4.2 1.0 0.9
H 2.9 1.0 2.2
H -1.0 -1.4 0.4
H 3.3 -1.1 -0.0
H 1.3 -0.8 2.4
H -2.4 -0.6 1.1
H -3.1 -1.7 -1.1
H -2.9 -0.1 -3.0
H -1.4 1.8 -2.9
H -0.2 2.4 -0.8

Changing bonds at start, saddle and product (Å; atoms numbered as listed): C1–O5 1.42, 1.99, 3.70; C2–H14 1.09, 1.44, 4.01; C7–H14 4.06, 1.35, 1.10


FC1N=N[C]S1 → F/C=N/N=C=S (ring opening)

7
reactant, positions in Å
F 1.2 0.1 1.5
C 0.5 -0.4 0.4
S -1.3 -0.4 0.6
C -1.6 0.5 -0.8
N -0.2 1.0 -1.3
N 0.8 0.6 -0.7
H 0.9 -1.4 0.1

7
transition state, 8.8 kcal/mol above the reactant
F 1.5 -0.1 1.4
C 0.6 -0.3 0.4
S -1.5 -0.3 0.6
C -1.4 0.3 -0.9
N -0.3 1.0 -1.2
N 0.8 0.7 -0.6
H 0.6 -1.3 0.1

7
product, -54.6 kcal/mol relative to the reactant
F 2.6 0.5 0.3
C 1.5 -0.1 -0.0
S -3.4 0.3 0.0
C -1.9 0.1 -0.0
N -0.7 -0.2 -0.1
N 0.4 0.5 0.2
H 1.6 -1.1 -0.5

Changing bonds at start, saddle and product (Å; atoms numbered as listed): C2–S3 1.83, 2.19, 4.91